Easiest reactions found, calculated (gas phase, no zero-point energy; products apart, ions in contact; closed-shell steps only; from a machine-learned potential)

**CC([NH3+])OC(F)(F)F**
1. CC=[NH2+].F.O=C(F)F; barrier 144 ± 2 kJ/mol, reaction energy -13 ± 2 kJ/mol
2. CC=[NH2+].OC(F)(F)F; barrier 166 ± 2 kJ/mol, reaction energy -15 ± 2 kJ/mol
3. CC(F)OC([NH3+])(F)F; barrier 311 ± 2 kJ/mol, reaction energy 28 ± 2 kJ/mol
4. CC([NH3+])F.O=C(F)F; barrier 362 ± 3 kJ/mol, reaction energy -8 ± 2 kJ/mol

**CC([NH3+])S(C)=O**
1. CC(N)[S+](C)O; barrier 8 ± 2 kJ/mol, reaction energy -8 ± 2 kJ/mol
2. CC1O[S+]1C.N; barrier 196 ± 2 kJ/mol, reaction energy 94 ± 2 kJ/mol
3. [CH2-][S+](O)C(C)[NH3+]; barrier 245 ± 2 kJ/mol, reaction energy 119 ± 2 kJ/mol

**COCC(C)[NH3+]**
1. CC/C=[O+]/C.N; barrier 234 ± 2 kJ/mol, reaction energy 107 ± 2 kJ/mol
2. C=CCOC.[NH4+]; barrier 238 ± 2 kJ/mol, reaction energy 55 ± 2 kJ/mol
3. CC1C[NH2+]1.CO; barrier 274 ± 2 kJ/mol, reaction energy 61 ± 2 kJ/mol
4. COCC(C)=[NH2+].[H][H]; barrier 341 ± 2 kJ/mol, reaction energy 104 ± 2 kJ/mol
5. C.COCC=[NH2+]; barrier 342 ± 2 kJ/mol, reaction energy 117 ± 2 kJ/mol
6. CC=[NH2+].COC; barrier 356 ± 2 kJ/mol, reaction energy 76 ± 2 kJ/mol

**CC([NH3+])C#N**
1. C=CC#N.[NH4+]; barrier 247 ± 1 kJ/mol, reaction energy -58 ± 1 kJ/mol
2. CC(N)C#[NH+]; barrier 249 ± 2 kJ/mol, reaction energy 57 ± 1 kJ/mol
3. [C-]#[N+]C(C)[NH3+]; barrier 257 ± 1 kJ/mol, reaction energy 80 ± 1 kJ/mol
4. N#CCC[NH3+]; barrier 274 ± 1 kJ/mol, reaction energy -32 ± 1 kJ/mol
5. CC=C=N[NH3+]; barrier 277 ± 2 kJ/mol, reaction energy 172 ± 1 kJ/mol
6. C.N#CC=[NH2+]; barrier 344 ± 1 kJ/mol, reaction energy 123 ± 2 kJ/mol

**CC([NH3+])c1ccc(N)cc1**
1. CC(N)C1C=CC(=[NH2+])C=C1; barrier 170 ± 3 kJ/mol, reaction energy 66 ± 3 kJ/mol
2. C.NC=C1C=CC(=[NH2+])C=C1; barrier 321 ± 3 kJ/mol, reaction energy 7 ± 3 kJ/mol
3. CC([NH3+])C1=CCC(=N)C=C1; barrier 352 ± 3 kJ/mol, reaction energy 144 ± 3 kJ/mol
4. C[C@@H]([NH3+])C1=C[C@@H]2N[C@@H]2C=C1; barrier 395 ± 9 kJ/mol, reaction energy 202 ± 3 kJ/mol

**CC([NH3+])CCO**
1. CC1CC[OH+]1.N; barrier 214 ± 2 kJ/mol, reaction energy 196 ± 2 kJ/mol
2. C/C=C/CO.[NH4+]; barrier 248 ± 2 kJ/mol, reaction energy 67 ± 2 kJ/mol
3. C=CC(C)[NH3+].O; barrier 309 ± 2 kJ/mol, reaction energy 32 ± 2 kJ/mol
4. CC=[NH2+].CCO; barrier 376 ± 2 kJ/mol, reaction energy 54 ± 2 kJ/mol

**CC(=O)OC(C)[NH3+]**
1. CC(=O)O.CC=[NH2+]; barrier 171 ± 2 kJ/mol, reaction energy 8 ± 2 kJ/mol
2. CC1=[O+]C(C)O1.N; barrier 195 ± 2 kJ/mol, reaction energy 151 ± 2 kJ/mol
3. C=C[NH3+].CC(=O)O; barrier 246 ± 2 kJ/mol, reaction energy 31 ± 2 kJ/mol

**CC([NH3+])CC#N**
1. CC(N)CC#[NH+]; barrier 154 ± 2 kJ/mol, reaction energy 79 ± 2 kJ/mol
2. N#CCCC[NH3+]; barrier 269 ± 2 kJ/mol, reaction energy -17 ± 2 kJ/mol
3. C=C=N.C=C[NH3+]; barrier 318 ± 2 kJ/mol, reaction energy 186 ± 2 kJ/mol
4. C.N#CCC=[NH2+]; barrier 345 ± 2 kJ/mol, reaction energy 118 ± 2 kJ/mol
5. CC#N.CC=[NH2+]; barrier 360 ± 2 kJ/mol, reaction energy -15 ± 2 kJ/mol

**CC([NH3+])c1ccc(Cl)cc1**
1. CC=[NH2+].Clc1ccccc1; barrier 214 ± 3 kJ/mol, reaction energy 39 ± 3 kJ/mol
2. C.[NH2+]=Cc1ccc(Cl)cc1; barrier 324 ± 3 kJ/mol, reaction energy 41 ± 3 kJ/mol

**CC([NH3+])[N+](=O)[O-]**
1. CC(N)[N+](=O)O; barrier 32 ± 2 kJ/mol, reaction energy 29 ± 2 kJ/mol
2. C=C[NH3+].O=NO; barrier 215 ± 2 kJ/mol, reaction energy 9 ± 2 kJ/mol
3. C/C([NH3+])=[N+](/[O-])O; barrier 260 ± 2 kJ/mol, reaction energy 36 ± 2 kJ/mol
4. CC([NH3+])ON=O; barrier 276 ± 2 kJ/mol, reaction energy -45 ± 2 kJ/mol

**C=CC(C)[NH3+]**
1. C=CC(C)=[NH2+].[H][H]; barrier 334 ± 2 kJ/mol, reaction energy 90 ± 1 kJ/mol
2. C.C=CC=[NH2+]; barrier 341 ± 2 kJ/mol, reaction energy 50 ± 1 kJ/mol
3. C[C@@H]1C[C@@H]1[NH3+]; barrier 342 ± 2 kJ/mol, reaction energy 39 ± 1 kJ/mol

**FC(F)(F)OCCl**
1. FCCl.O=C(F)F; barrier 313 ± 2 kJ/mol, reaction energy 42 ± 2 kJ/mol
2. C=O.FC(F)(F)Cl; barrier 410 ± 2 kJ/mol, reaction energy 101 ± 2 kJ/mol